Computed reactions, easiest found (electronic energies, gas phase; reactants and products apart; from a machine-learned potential)

reaction, reaction energy, barrier (kJ/mol)
CB1CN1C.O=C(O)CF>>CN1CB1OC(C)(O)CF,-92 ± 3,157 ± 3
CB1CN1C.O=C(O)CF>>C.CN1CB1OC(=O)CF,-75 ± 3,188 ± 3
CC1=C(C)OC(C)CC1>>C=C(C)C(C)=O.C=CC,114 ± 2,227 ± 2
CC1=C(C)OC(C)CC1>>C=CCC/C(C)=C(/C)O,74 ± 2,289 ± 2
CC1=C(C)OC(C)CC1>>C/C=C/CC(C)C(C)=O,21 ± 2,295 ± 2
CC1=C(C)OC(C)CC1>>C=C=C(C)CCC(C)O,132 ± 2,339 ± 2
CC1=C(C)OC(C)CC1>>C/C=C(\C)CCC(C)=O,19 ± 2,411 ± 2
CC[C@H](C[C@H](C)[SiH3])OCl>>CC[C@@H]1C[C@H](C)[SiH2]O1.Cl,-292 ± 3,205 ± 9
CC1=C(CO)NSC1C>>C[C@H]1SN[C@]2(CO2)[C@@H]1C,50 ± 3,226 ± 3
CC1=C(CO)NSC1C>>C=C1NSC(C)C1=C.O,56 ± 3,300 ± 3
CC1=C(CO)NSC1C>>C.Cc1csnc1CO,-52 ± 3,320 ± 3
CC1=C(CO)NSC1C>>C=O.CC1=CNSC1C,91 ± 3,408 ± 3
C=N/C(=C\C(N)=C/Br)C(C)C>>CC(C)C1=C/C(=C\Br)[NH2+]C[N-]1,67 ± 3,83 ± 3
C=N/C(=C\C(N)=C/Br)C(C)C>>CC(C)C1=CC(=N)C(Br)CN1,-125 ± 3,207 ± 3
C=N/C(=C\C(N)=C/Br)C(C)C>>CC(C)C1=C[C@H](N)[C@]2(Br)CN12,-5 ± 3,307 ± 3
C=C=C(N)C#C/N=N/C>>C=C1C(N)=C=C=NN1C,7 ± 3,178 ± 3